Loss of hydrogen fluoride, calculated barrier and reaction energy (electronic energies, gas phase; products apart; closed-shell steps only; machine-learned potential, ±3 kJ/mol)

barrier, reaction energy in kJ/mol
CC[C@@]1(C)CCC[C@@]1(C)F>>C=C1CCCC1(C)CC.F  237  73
CC[C@@H](N)[C@H](F)[C@@H](C)O>>CCC(N)/C=C(/C)O.F  243  26
CC#CC(C)(F)C(C)C>>CC#CC(C)=C(C)C.F  247  42
C=C=C(F)C[C@@H]1N[C@@H]1F>>C=C=C(F)CC1C=N1.F  253  92
CCC(CF)C(=O)SC>>C=C(CC)C(=O)SC.F  253  44
C=C1CCC[C@@H]2C[C@H](F)[C@H]12>>C=C1CCC[C@@H]2C=C[C@H]12.F  273  84